Calculated relative energies of isomers, kcal/mol (electronic energies, gas phase; best shapes found)

isomer,energy
C[C@H]1C=CO[C@@H](C)N1,0.0
C/C=N/C(C)CC=O,3.0 ± 0.6
C=C/C=C\OC(C)N,14.3 ± 0.6

isomer,energy
O=C=C/N=C\C=C=S,0.0
O=C1C(=S)[C@H]2C=N[C@@H]12,11.4 ± 0.6
O=C1C(=S)N2C=CC12,15.0 ± 0.6

isomer,energy
CC(=N)C1=C(F)C(=C=O)C1,0.0
C=C1NC/C1=C(\F)C=C=O,6.8 ± 0.7
CC1=C(C(F)=C=C=O)CN1,10.7 ± 0.7
C=C1[NH2+]C/C1=C(\F)C#C[O-],43.2 ± 0.7

isomer,energy
BOCC=C,0.0
B1CCOC1,17.2 ± 0.4
BC(=C)CO,30.2 ± 0.4
BC1COC1,46.2 ± 0.4

isomer,energy
C[C@H]1S[C@@]12CC[SiH2]S2,0.0
C/C=C1\SCC[SiH2]S1,3.0 ± 0.6
CC1[SiH2]CCSC1=S,10.4 ± 0.6
C=C[SiH2]SC(=S)CC,14.3 ± 0.6
C=C[SiH2]S/C(S)=C/C,22.6 ± 0.6
CC#CSCC[SiH2]S,30.4 ± 0.6
CCC1=[S+]CC[SiH-]S1,33.9 ± 0.6

isomer,energy
ClCC1[SiH2][SiH2]S1,0.0
[SiH3]C1(CCl)[SiH2]S1,8.9 ± 0.4
[SiH3][SiH2]C(=S)CCl,29.4 ± 0.4
C=C([SiH2][SiH3])SCl,32.0 ± 0.4
[SiH2]=C(CCl)S[SiH3],34.2 ± 0.4
[SiH3]/[SiH]=C(\S)CCl,43.1 ± 0.4

isomer,energy
CSC#CC1(C(C)=O)CC1,0.0
CS/C=C1/[C@H]2C[C@@]12C(C)=O,11.6 ± 0.7
CSC#C[C@]12C[C@H]1[C@@]2(C)O,30.9 ± 0.7

isomer,energy
C=NC(F)(F)ON,0.0
FNCC1(F)NO1,54.0 ± 0.5
NOC1(F)CN1F,66.7 ± 0.5

isomer,energy
N#C/N=C/C(O)=S,0.0
N#C/N=C(\O)C=S,0.4 ± 0.5
N#C/N=C\C(O)=S,2.7 ± 0.5
N#CN1[C@H]2S[C@]21O,62.0 ± 0.5

isomer,energy
CCC(C#N)CO,0.0
CCC1COC1=N,13.3 ± 0.5
CCCCOC#N,16.2 ± 0.5
CCC1=C(N)OC1,31.1 ± 0.5